Computed barriers and reaction energies (gas phase, no zero-point energy; products apart; closed-shell steps only; machine-learned potential)

C#C/C(=C(\CC)[C:2](=N)[CH2:3]N)[CH3:1]>>C#CC(C(CC)=[C:2]=N)=[CH2:1].N[CH3:3]
broken C1–H4, C2–C3; formed C3–H4
activation energy 78 ± 1 kcal/mol, energy change +34 ± 1 kcal/mol

C#C/C(C)=C(\CC)[C:1](=N)[CH2:2][NH2:3]>>C#C/C(C)=C(\CC)[CH:1]=N.[CH2:2]=[NH:3]
broken C1–C2, N3–H4; formed C1–H4
activation energy 93 ± 2 kcal/mol, energy change +24 ± 1 kcal/mol